Calculated reactions, lowest barriers found (gas phase, electronic energies; reactants and products apart; closed-shell steps only; machine-learned potential, ±2 kJ/mol)

Reactant: CC1=C=N[C@H](Cl)C[C@@H]1C
Product: C/C=C(\C)C#N.C=CCl
Barrier: 98 kJ/mol
Reaction energy: -63 kJ/mol

Reactant: CC1=C=N[C@H](Cl)C[C@@H]1C
Product: C=CC.CC#C/N=C\Cl
Barrier: 199 kJ/mol
Reaction energy: 90 kJ/mol

Reactant: C#CCC(=O)F.Cl
Product: C#CCC(=O)Cl.F
Barrier: 142 kJ/mol
Reaction energy: 12 kJ/mol

Reactant: C#CCC(=O)F.Cl
Product: C#CCC(O)(F)Cl
Barrier: 149 kJ/mol
Reaction energy: -4 kJ/mol

Reactant: C#CCC(=O)F.Cl
Product: C=C(Cl)CC(=O)F
Barrier: 183 kJ/mol
Reaction energy: -132 kJ/mol

Reactant: C#CCC(=O)F.Cl
Product: OC1(F)C/C1=C/Cl
Barrier: 207 kJ/mol
Reaction energy: 53 kJ/mol

Reactant: C#CCC(=O)F.Cl
Product: O=C(F)C/C=C/Cl
Barrier: 208 kJ/mol
Reaction energy: -129 kJ/mol

Reactant: BO/C(N)=N/C(C)N
Product: BO.CC(N)N=C=N
Barrier: 262 kJ/mol
Reaction energy: 77 kJ/mol

Reactant: C#C/C(F)=C\C.COC1=CC1C
Product: CO[C@]12C=C=C(F)[C@H](C)[C@H]1[C@@H]2C
Barrier: 101 kJ/mol
Reaction energy: -201 kJ/mol

Reactant: C#C/C(F)=C\C.COC1=CC1C
Product: C#C[C@](F)(C=C)[C@H]1[C@H](C)[C@@H]1OC
Barrier: 129 kJ/mol
Reaction energy: -181 kJ/mol

Reactant: N#Cc1ccc(CC(=O)F)cc1.[SiH4]
Product: N#Cc1ccc(CC(F)O[SiH3])cc1
Barrier: 156 kJ/mol
Reaction energy: -136 kJ/mol

Reactant: N#Cc1ccc(CC(=O)F)cc1.[SiH4]
Product: N#CC1=CCC(CC(=O)F)=CC1[SiH3]
Barrier: 205 kJ/mol
Reaction energy: 6 kJ/mol

Reactant: N#Cc1ccc(CC(=O)F)cc1.[SiH4]
Product: N#C[C@@H]1C=C[C@]([SiH3])(CC(=O)F)C=C1
Barrier: 218 kJ/mol
Reaction energy: 40 kJ/mol

Reactant: N#Cc1ccc(CC(=O)F)cc1.[SiH4]
Product: O=C(F)CC1=CCC(=C=N[SiH3])C=C1
Barrier: 252 kJ/mol
Reaction energy: 49 kJ/mol

Reactant: N#Cc1ccc(CC(=O)F)cc1.[SiH4]
Product: N=C=C1C=CC(CC(=O)F)=CC1[SiH3]
Barrier: 282 kJ/mol
Reaction energy: 109 kJ/mol

Reactant: O.O=C(F)C[N+](=O)[O-]
Product: O.O=C(F)/C=[N+](/[O-])O
Barrier: 132 kJ/mol
Reaction energy: 42 kJ/mol

Reactant: O.O=C(F)C[N+](=O)[O-]
Product: F.O=C(O)C[N+](=O)[O-]
Barrier: 141 kJ/mol
Reaction energy: -37 kJ/mol

Reactant: O.O=C(F)C[N+](=O)[O-]
Product: O=C(F)C[N+]([O-])(O)O
Barrier: 216 kJ/mol
Reaction energy: 139 kJ/mol

Reactant: O.O=C(F)C[N+](=O)[O-]
Product: O=C(F)CO.O=NO
Barrier: 267 kJ/mol
Reaction energy: -6 kJ/mol